Calculated reactions, lowest barriers found (gas phase, electronic energies; products apart; ±9 kJ/mol)

**C[C@H](N=S)[C@H](O)[SiH3]**

| product | barrier (kJ/mol) | reaction energy (kJ/mol) | kind |
|---|---|---|---|
| C/C=N/S.O=C[SiH3] | 124 | +14 |  |
| C/C=N/S.OC=[SiH2] | 168 | +110 |  |
| C[C@@H]1NSO[C@@H]1[SiH3] | 192 | -61 |  |
| C/C(=N/S)C(O)[SiH3] | 235 | -82 | [1,3] hydrogen shift |